[R]C1=CC1 with borohydride (hydrogen transfer between molecules): computed barriers for 6 substituents R (gas phase, no zero-point energy; relative to the pair in contact; products in contact; lowest routes found; ±0.5 kcal/mol)

R = cyclopropyl: C1=C(C2CC2)C1.[BH4-] → B.C1C[C-]1C1CC1

| R | barrier (kcal/mol) | reaction energy (kcal/mol) |
|---|---|---|
| trifluoromethyl | 12 | 0 |
| propargyl | 20 | 16 |
| oxiranyl | 20 | 15 |
| methyl | 22 | 21 |
| aminomethyl | 25 | 20 |
| cyclopropyl | 26 | 22 |